Computed reactions, easiest found (gas phase, electronic energies; products apart)

Start: NNC1=NC=C=C1
- N/N=C1\C=C=CN1: barrier 1.67 ± 0.09 eV, ΔE = -0.51 ± 0.09 eV  ([1,3] hydrogen shift)
- NNC1=C=CC=N1: barrier 2.56 ± 0.09 eV, ΔE = -0.33 ± 0.09 eV  ([1,5] hydrogen shift)
- N=[NH+][c-]1cccn1: barrier 2.64 ± 0.09 eV, ΔE = -2.54 ± 0.09 eV  ([1,5] hydrogen shift)
- N/N=C1/C=CC=N1: barrier 2.94 ± 0.09 eV, ΔE = -3.12 ± 0.09 eV  ([1,5] hydrogen shift)
- NNC1=CC=C=N1: barrier 2.97 ± 0.09 eV, ΔE = -0.09 ± 0.09 eV  ([1,5] hydrogen shift)
Start: CCS/C(N)=C(/C)Br
- C=C.CC(Br)C(N)=S: barrier 1.83 ± 0.02 eV, ΔE = +0.29 ± 0.02 eV  (loss of ethylene)
- CC[SH+]/C([NH-])=C(/C)Br: barrier 2.53 ± 0.02 eV, ΔE = +2.33 ± 0.02 eV  ([1,3] hydrogen shift)
- CCSC(=N)C(C)Br: barrier 2.62 ± 0.02 eV, ΔE = -0.38 ± 0.02 eV  ([1,3] hydrogen shift)
- C=C(Br)C(=N)SCC.[H][H]: barrier 2.82 ± 0.02 eV, ΔE = +1.25 ± 0.02 eV  (loss of hydrogen)
- CCC(C)(Br)C(N)=S: barrier 2.95 ± 0.09 eV, ΔE = -0.93 ± 0.02 eV  ([1,3] shift of a group)
- Br.C=C=C(N)SCC: barrier 3.08 ± 0.03 eV, ΔE = +1.45 ± 0.03 eV  (loss of hydrogen bromide)
- C/C(Br)=C(\N)S.C=C: barrier 3.13 ± 0.02 eV, ΔE = +1.13 ± 0.02 eV  (loss of ethylene)